Lowest calculated barriers found (electronic energies, gas phase; reactants and products apart; machine-learned potential)

reaction, reaction energy, barrier (kcal/mol)
C=CC1=C(C)S1.N=NC1=CC2=NN1S2 >> C=C[C@]12NN=C3[C@H](C4=NN3S4)[C@@]1(C)S2  -76.1 ± 2.2  8.3 ± 2.5
C=CC1=C(C)S1.N=NC1=CC2=NN1S2 >> CC1=C([C@H]2CNN=C3[C@@H]2C2=NN3S2)S1  -53.1 ± 2.2  10.9 ± 2.4
C=CC1=C(C)S1.N=NC1=CC2=NN1S2 >> C=CC1=[S+][C@]1(C)[C@H]1C2=NN(S2)/C1=N\[NH-]  -17.0 ± 2.2  12.6 ± 2.3
C=CC1=C(C)S1.N=NC1=CC2=NN1S2 >> C[C@]12SC1=CC[C@H]1C([S-])=NN=C1[N+]2=N  -164.6 ± 2.3  17.5 ± 2.6
CN(O)P(C[BH2-]Cl)#[N+]N >> CN(O)P(C[BH2-]Cl)[NH+]=N  -0.6 ± 0.7  32.1 ± 0.6
CN(O)P(C[BH2-]Cl)#[N+]N >> BCl.CN1CP1N=N.O  -4.3 ± 0.6  41.8 ± 0.6
CCN(O)CC(C)(O)F >> CCN(O)CC(C)=O.F  +11.5 ± 0.6  45.6 ± 0.6
CCN(O)CC(C)(O)F >> CC/N=C/C(C)(O)F.O  -22.8 ± 0.6  59.6 ± 0.6
CCN(O)CC(C)(O)F >> C=C(O)CN(O)CC.F  +24.7 ± 0.6  61.3 ± 0.6
CCN(O)CC(C)(O)F >> C/C=N/CC(C)(O)F.O  -23.3 ± 0.6  63.8 ± 0.6
CCN(O)CC(C)(O)F >> C=C(F)CN(O)CC.O  +26.9 ± 0.6  81.8 ± 0.6
CCN(O)CC(C)(O)F >> CCN(O)/C=C(/C)F.O  +27.2 ± 0.6  84.7 ± 0.6
C=C1/C(=C(\C)Br)SOC1C >> C=C(Br)C1=C(C)C(C)OS1  +1.8 ± 0.7  39.4 ± 0.7
C=C1/C(=C(\C)Br)SOC1C >> C[C@H]1OSC2=C1C[C@]2(C)Br  +18.6 ± 0.7  51.2 ± 0.7
C=C1/C(=C(\C)Br)SOC1C >> C=C(Br)[C@]12C[C@H]1[C@@H](C)OS2  +10.1 ± 0.7  77.6 ± 2.1